Calculated relative energies of isomers, eV (gas phase, electronic energies; best shapes found; machine-learned potential)

isomer,energy
N=C/N=C\C=C1\OCN1N,0.00
C=[NH+][N-]C=C=C1OCN1N,2.48 ± 0.03
NN1CO/C1=C/[CH-][N+]1=NC1,2.51 ± 0.03
C=[N+](N)C([O-])=C=CN1CN1,2.61 ± 0.03
NN1COC1=C=CN1CN1,2.65 ± 0.03
N=NCOC#CCN1CN1,2.87 ± 0.03
NN1COC1=C=[C-]N1C[NH2+]1,5.33 ± 0.03

isomer,energy
CCC1=CC(=O)[SiH](C)O1,0.00
CCC#CC(=O)[SiH](C)O,1.11 ± 0.03
CC=C=C=C(O)[SiH](C)O,1.58 ± 0.03
C[SiH](O)C(O)=C=C1CC1,2.13 ± 0.03

isomer,energy
C=C(C)[C@H]1CC[C@H](CC#N)C1=O,0.00
C=C(C)C1=C(O)C(CC#N)CC1,0.21 ± 0.04
C=C(C)/C=C/CC(C=O)CC#N,0.83 ± 0.04
C=C(C)C(C=O)C/C=C/CC#N,1.03 ± 0.04
C=C(C)[C@H]1CC[C@H](C=C=N)C1=O,1.21 ± 0.04

isomer,energy
O=C1[C@H]2C=CC[C@H](O)[C@@H]1CC2,0.00
O=CC1CCC2=C1OCCC2,0.10 ± 0.02
C=CC[C@H]1CC[C@@H](C=O)C1=O,0.24 ± 0.02
C=CCC(C=C)C(=O)/C=C\O,0.89 ± 0.02
C=CCCCCC(=C=O)C=O,0.94 ± 0.02
C=CCC(C)C(=O)C(=C)C=O,0.94 ± 0.02
C=CCC(C=O)C/C=C/C=O,1.20 ± 0.02

isomer,energy
O=C1CCCCC1O,0.00
O=C1CCCC1CO,0.23 ± 0.01
CCCC1COC1=O,0.52 ± 0.01
O=C[C@H]1CCC[C@@H]1O,0.53 ± 0.01
OCC1=C(O)CCC1,0.68 ± 0.01
OCC1CCC=C1O,0.72 ± 0.01
O[C@]12CCC[C@H]1CO2,0.83 ± 0.01
O=CCCC/C=C/O,1.22 ± 0.01
CCCC(=C=O)CO,1.27 ± 0.01
O[C@]12CCC[C@@H]1CO2,2.21 ± 0.01

isomer,energy
CBC(CO)CCNC,0.00
C[BH-]1CC[NH+](C)C1CO,0.04 ± 0.03
C[NH2+]CC1[BH-](C)C1CO,1.16 ± 0.03

isomer,energy
CC(=O)CC=C=S,0.00
C=C1CC=C(S)O1,0.02 ± 0.02
CC(=O)C1CC1=S,0.51 ± 0.02
C[C@]12C[C@H]1C(=S)O2,0.74 ± 0.02

isomer,energy
CC1=CC(=O)C(C)PO1,0.00
C/C=C1/OPC(C)C1=O,0.41 ± 0.03
C/C=C1/C(=O)C(C)P1O,0.43 ± 0.03
CC#CC(=O)C(C)PO,1.29 ± 0.03
CC#C[C@]1(O)OP[C@H]1C,2.05 ± 0.03
C=C=C=C(O)C(C)PO,2.18 ± 0.03

isomer,energy
CN1C=CC(=O)C1,0.00
Cn1ccc(O)c1,0.02 ± 0.02
C[N+]1=CCC([O-])=C1,0.93 ± 0.02
C=[N+]1[CH-]CC(=O)C1,1.59 ± 0.02
C/N=C/C=C1\CO1,2.13 ± 0.02
CN1C=C=C(O)C1,2.28 ± 0.02

isomer,energy
OB(O)OC1=CCCC1F,0.00
O=C1[C@H](B(O)O)CC[C@H]1F,0.60 ± 0.03
C=CCC(B(O)O)C(=O)F,0.73 ± 0.03
OB(O)C1=C(O)C(F)CC1,0.74 ± 0.03
OB(O)C1CCC(F)=C1O,1.14 ± 0.03